Isomers by computed energy, kJ/mol (gas phase, no zero-point energy; best shapes found; from a machine-learned potential)

CCC(F)C(=O)CCl  0
C=C[C@H](F)[C@H](O)CCl  52 ± 2
OC(CCl)C1(F)CC1  74 ± 2
OCC(Cl)C1(F)CC1  84 ± 2

---

C[C@H](OCOS)[C@@]1(C)CO1  0
CC(O[SH+][CH-]O)C1(C)CO1  148 ± 3
C=C(CO)C(C)OOCS  148 ± 3
C[C@H](OOCS)[C@@]1(C)CO1  163 ± 3

---

C=C1C=CC(=O)C=N1  0
O=C1C=C2CC2=NC1  233 ± 2
O=C1CN=C2C=C2C1  260 ± 2
O=C1C=NC2=C(C1)C2  263 ± 2
C=C1C/C1=N/C=C=O  275 ± 2
C=C1C=C1/N=C\C=O  311 ± 2

---

CC[C@H]1C[C@H](N)[C@@H](C)CN1  0
CC/C=C/[C@H](N)[C@@H](C)CN  69 ± 3
CC[C@@H](C)NC[C@H](C)C=N  70 ± 3
C/C=C/NC[C@H](C)[C@H](C)N  73 ± 3
C=N[C@@H](CC)C[C@H](N)CC  77 ± 3

---

CC(=N)CCC(=O)O  0
N=C(CO)CCC=O  128 ± 2
O[C@H]1CC[C@@]2(CN2)O1  154 ± 2
C=C(CC)NOC=O  235 ± 2
C=C1CCC(O)ON1  248 ± 2
C/C(CCC=O)=[NH+]/[O-]  249 ± 2
C=C(CCC=O)NO  282 ± 2

---

C=C(N/N=C\Cl)/C(=N\O)OC  0
COC(C=N)(N=O)C(=N)CCl  23 ± 3
C=C1NN[C@H](Cl)[C@]1(N=O)OC  74 ± 3

---

CC(=O)C1N=C(C(C)C)CO1  0
CC(=O)/C=N/C(C=O)C(C)C  31 ± 3
C=C(O)/C=N/C(C=O)C(C)C  75 ± 3
CC(O)=C=NC(C=O)C(C)C  132 ± 3

---

OCC1=NSS[C@H](Br)N[C@H]1S  0
O/C=C1/NSS[C@H](Br)N[C@H]1S  22 ± 3
OC/C(=N/SS)C(S)/N=C\Br  49 ± 3
OCC1=NSS[C@H](Br)[NH2+][C@H]1[S-]  113 ± 3

---

O=C1CCOC1  0
O=CC1CCO1  99 ± 1
OCC1=CCO1  150 ± 1
C1CC2(CO2)O1  156 ± 1
OC/C=C1/CO1  176 ± 1

---

N=CC1CN=C(N)NC1  0
N=C1CCNC(N)=NC1  4 ± 3
C=NC(=N)NCCC=N  78 ± 3
C/N=C(N)\N=C\CC=N  86 ± 3
C=N/C(N)=N\CCC=N  98 ± 3